Calculated reaction energies (gas phase, no zero-point energy; reactants and products apart; closed-shell steps only; ±0.6 kcal/mol)

Reactant: OC[C@@H]1O[C@@H](Cl)NC1=S
Product: Cl.OCC1OC=NC1=S
Reaction energy: 16 kcal/mol

Reactant: OC[C@@H]1O[C@@H](Cl)NC1=S
Product: OC[C@@H]1OC=[NH+][C@@]1([S-])Cl
Reaction energy: 25 kcal/mol

Reactant: OC[C@@H]1O[C@@H](Cl)NC1=S
Product: OC[C@@H]1O[C@@H](Cl)N=C1S
Reaction energy: 10 kcal/mol

Reactant: OC[C@@H]1O[C@@H](Cl)NC1=S
Product: C=O.SC1=COC(Cl)N1
Reaction energy: 40 kcal/mol

Reactant: OC[C@@H]1O[C@@H](Cl)NC1=S
Product: OCC(O)C(=S)/N=C/Cl
Reaction energy: 22 kcal/mol

Reactant: C=NC(C)(C)C(C)Br
Product: Br.C=CC(C)(C)N=C
Reaction energy: 23 kcal/mol

Reactant: C=NC(C)(C)C(C)Br
Product: C=CBr.CN=C(C)C
Reaction energy: 25 kcal/mol

Reactant: C=NC[C@@](C)(F)[C@H](O)C(C)=O
Product: CC1=C(O)C(C)(F)CNCO1
Reaction energy: 3 kcal/mol

Reactant: C=NC[C@@](C)(F)[C@H](O)C(C)=O
Product: C[C@@H]1OCN=C[C@@](C)(F)[C@@H]1O
Reaction energy: 6 kcal/mol

Reactant: C=NC[C@@](C)(F)[C@H](O)C(C)=O
Product: C=N/C=C(/C)C(O)C(C)=O.F
Reaction energy: 11 kcal/mol

Reactant: C=NC[C@@](C)(F)[C@H](O)C(C)=O
Product: C=NCC(=C)C(O)C(C)=O.F
Reaction energy: 18 kcal/mol

Reactant: C=NC[C@@](C)(F)[C@H](O)C(C)=O
Product: C=C(F)C(O)C(C)=O.C=NC
Reaction energy: 30 kcal/mol

Reactant: C=NC[C@@](C)(F)[C@H](O)C(C)=O
Product: C=NCC(C)(F)/C(O)=C(/C)O
Reaction energy: 12 kcal/mol

Reactant: CCO[SiH2]O.OC1CCOP1
Product: CCO[Si@@H](O)O[C@@H]1CCOP1.[H][H]
Reaction energy: -25 kcal/mol

Reactant: CCO[SiH2]O.OC1CCOP1
Product: CC.O[SiH2]OP1OCCC1O
Reaction energy: -35 kcal/mol

Reactant: CCC1(C=N)CN1C
Product: C=NC/C(=C\N)CC
Reaction energy: -12 kcal/mol

Reactant: CCC1(C=N)CN1C
Product: C=[N+](C)[C-](C=N)CC
Reaction energy: 11 kcal/mol

Reactant: CCC1(C=N)CN1C
Product: CCC1([C-]=N)C[NH+]1C
Reaction energy: 57 kcal/mol

Reactant: CCC1(C=N)CN1C
Product: C=NC(C)(C=N)CC
Reaction energy: -14 kcal/mol

Reactant: CCC1(C=N)CN1C
Product: C/C=C(/C=N)CNC
Reaction energy: -13 kcal/mol

Reactant: CNC/C(C)=N\CSCl
Product: C=C(C)/N=C/SCl.CN
Reaction energy: 16 kcal/mol

Reactant: CCC1=CCC(O)=C(C)C1
Product: C/C=C(/CC)CC(C)=C=O
Reaction energy: 19 kcal/mol

Reactant: CC1(O)OC=C1Cl
Product: C/C(O)=C(/Cl)C=O
Reaction energy: -27 kcal/mol

Reactant: CC1(O)OC=C1Cl
Product: C/C(O)=C(\Cl)C=O
Reaction energy: -32 kcal/mol

Reactant: CC(=O)C/C(CF)=C(/C)Br
Product: CC1=C(CF)CC(C)(Br)O1
Reaction energy: -6 kcal/mol

Reactant: CC(=O)C/C(CF)=C(/C)Br
Product: C[C@@H]1C/C(=C/F)[C@](C)(Br)O1
Reaction energy: 0 kcal/mol

Reactant: CC(=O)C/C(CF)=C(/C)Br
Product: C[C@@H]1C/C(=C\F)[C@](C)(Br)O1
Reaction energy: -1 kcal/mol

Reactant: C#CC(CC)(CC)NC
Product: C=C=C(CC)CC.C=N
Reaction energy: 14 kcal/mol

Reactant: C#CC(CC)(CC)NC
Product: C#C.CCC(CC)=NC
Reaction energy: 19 kcal/mol

Reactant: C#CC(CC)(CC)NC
Product: C=C1N(C)C1(CC)CC
Reaction energy: 2 kcal/mol

Reactant: C#CC(CC)(CC)NC
Product: C#CCC(C)(CC)NC
Reaction energy: -1 kcal/mol

Reactant: C#CC(CC)(CC)NC
Product: C=C1[C@@H](C)[C@]1(CC)NC
Reaction energy: 4 kcal/mol

Reactant: C[C@@H]1[C@@H](C(N)(N)O)[C@@]1(F)Cl
Product: C[C@@H]1[C@@H](C(N)=O)[C@@]1(F)Cl.N
Reaction energy: -5 kcal/mol

Reactant: C[C@@H]1[C@@H](C(N)(N)O)[C@@]1(F)Cl
Product: C[C@@H]1[C@@H](C(=N)N)[C@@]1(F)Cl.O
Reaction energy: 6 kcal/mol

Reactant: C[C@@H]1[C@@H](C(N)(N)O)[C@@]1(F)Cl
Product: C[C@@H]1[C@@H](C(=N)O)[C@@]1(F)Cl.N
Reaction energy: 8 kcal/mol

Reactant: C=CC/C=C/F.CC(S)C(N)=O
Product: C=C/C=C\[C@@H](F)O[C@@H](N)[C@@H](C)S
Reaction energy: 2 kcal/mol

Reactant: C=CC/C=C/F.CC(S)C(N)=O
Product: CC(S)C(=N)OCCC/C=C/F
Reaction energy: -2 kcal/mol

Reactant: C=CC/C=C/F.CC(S)C(N)=O
Product: C[C@@H](C/C=C/F)NC(=O)[C@@H](C)S
Reaction energy: -24 kcal/mol

Reactant: C=CC/C=C/F.CC(S)C(N)=O
Product: CC(S)C(=O)NCCC/C=C/F
Reaction energy: -20 kcal/mol